Reactions found by calculation (gas phase, no zero-point energy; products apart; machine-learned potential)

C1CC2=C(N1)[CH2:1][N:2]=N2 → C1Cc2n[nH:2][cH:1]c2N1 ([1,5] hydrogen shift): broken C1–H3; formed N2–H3; barrier 1.25 ± 0.02 eV, energy change -0.98 ± 0.02 eV

C1CC2=[C:1](N1)[CH2:2]N=N2 → C1CC2=NN=[CH:2][CH:1]2N1 ([1,5] hydrogen shift): broken C2–H3; formed C1–H3; barrier 1.33 ± 0.02 eV, energy change 0.06 ± 0.02 eV

C1C[NH:3][C:2]2=[C:1]1N=NC2 → C1C[N:3]2[C@@:1]13N=NC[C@@H:2]32 (rearrangement): broken N3–H4; formed C1–N3, C2–H4; barrier 3.18 ± 0.09 eV, energy change 1.27 ± 0.03 eV

C1C[NH:2]C2=C1N=[N:1]C2 → C1C[N:2]=C2C[NH:1]N=C12 ([1,5] hydrogen shift): broken N2–H3; formed N1–H3; barrier 4.00 ± 0.03 eV, energy change -0.37 ± 0.02 eV

---

C[CH2:1]/C=C1/PCC1=[O:2] → C/[CH:1]=C/C1=C([OH:2])CP1 ([1,5] hydrogen shift): broken C1–H3; formed O2–H3; barrier 1.50 ± 0.02 eV, energy change 0.27 ± 0.02 eV

CC/C=[C:1]1/[PH:2][CH2:3][C:4]1=O → CCC=[C:1]=[C:4]=O.[PH:2]=[CH2:3] (retro-[2+2] cycloaddition): broken C1–P2, C3–C4; barrier 2.54 ± 0.02 eV, energy change 2.23 ± 0.02 eV

C[CH2:1]/C=C1\C(=O)[CH2:3][PH:2]1 → C/[CH:1]=C/C(C(=O)[CH3:3])=[PH:2] (rearrangement): broken C1–H4, P2–C3; formed C3–H4; barrier 2.74 ± 0.09 eV, energy change 0.12 ± 0.02 eV

CC/C=C1/[PH:1]C[C:2]1=[O:3] → CC/C=C1/[P:1]2C[C:2]12[OH:3] (rearrangement): broken P1–H4; formed P1–C2, O3–H4; barrier 2.94 ± 0.02 eV, energy change 1.02 ± 0.02 eV

C(=C1\PCC1=[O:3])/[CH2:2][CH3:1] → C(C1=C([O:3][CH3:1])CP1)=[CH2:2] ([1,5] shift of a group): broken C1–C2; formed C1–O3; barrier 3.33 ± 0.09 eV, energy change 0.83 ± 0.02 eV